Computed reactions and barriers (gas phase, electronic energies; products apart; from a machine-learned potential)

O=[C:1]1[BH:2]N=NC[CH2:3]1>>[O+]#[C:1][BH-:2]1N=NC[CH2:3]1
broken C1-C3; formed B2-C3
reaction energy -14.9 ± 0.5 kcal/mol; barrier 11.3 ± 0.5 kcal/mol

O=C1C[CH2:4][N:3]=[N:2][BH:1]1>>O=C1C[CH2:4][BH:1]1.[N:2]#[N:3]
broken B1-N2, N3-C4; formed B1-C4
reaction energy -22.1 ± 0.5 kcal/mol; barrier 27.8 ± 0.6 kcal/mol

O=C1C[CH2:3][N:2]=N[BH:1]1>>O=C1C[CH2:3][BH-:1]1[N+]#[N:2]
broken N2-C3; formed B1-C3
reaction energy -27.9 ± 0.5 kcal/mol; barrier 30.4 ± 2.1 kcal/mol

O=C1BN=[N:1]C[CH2:2]1>>[O-]C1=[CH:2]C[NH+:1]=NB1
broken C2-H3; formed N1-H3
reaction energy 28.0 ± 0.5 kcal/mol; barrier 45.6 ± 0.5 kcal/mol

B1N=N[CH2:2]CC1=[O:1]>>[BH-]1=C([OH:1])C[CH:2]=[N+]=N1
broken C2-H3; formed O1-H3
reaction energy 14.4 ± 0.6 kcal/mol; barrier 49.2 ± 0.5 kcal/mol

O=[C:1]1[BH:2]N=N[CH2:3][CH2:4]1>>[O+]#[C:1][BH2-:2]/N=N\[CH:3]=[CH2:4]
broken C1-C4, C3-H5; formed B2-H5
reaction energy 11.7 ± 0.5 kcal/mol; barrier 49.2 ± 0.5 kcal/mol